Calculated start, saddle point and product (electronic energies, gas phase; ±1.4 kcal/mol)

CO[C@@]1(CO)CC[C@@H]1N → C=C(CO)OC.C=CN (retro-[2+2] cycloaddition)

Start (Å)
C 0.9 -2.3 -0.6
O 1.4 -1.1 -0.1
C 0.5 0.0 -0.2
C 1.4 1.2 0.0
O 0.7 2.4 0.1
C -0.5 0.2 -1.4
C -1.6 0.6 -0.4
C -0.8 -0.0 0.7
N -0.7 0.8 1.9
H -0.1 -2.6 -0.1
H 1.6 -3.1 -0.3
H 0.8 -2.3 -1.7
H 2.1 1.3 -0.8
H 2.0 1.0 0.9
H 0.1 2.4 0.9
H -0.2 0.9 -2.1
H -0.7 -0.8 -1.9
H -2.6 0.1 -0.6
H -1.7 1.6 -0.3
H -1.1 -1.0 0.9
H -1.6 0.9 2.4
H -0.1 0.4 2.6

Saddle point (Å), 62.0 kcal/mol above the start
C 1.1 -2.3 -0.7
O 1.6 -1.1 -0.3
C 0.9 0.0 -0.6
C 1.6 1.3 -0.2
O 0.9 2.3 0.4
C -0.5 0.0 -1.2
C -1.6 0.4 -0.3
C -1.4 -0.1 1.1
N -1.2 0.9 2.1
H 0.1 -2.6 -0.4
H 1.8 -3.1 -0.4
H 1.1 -2.4 -1.8
H 2.0 1.7 -1.1
H 2.5 1.0 0.4
H 0.4 1.9 1.1
H -0.4 0.8 -2.1
H -0.7 -0.9 -1.7
H -2.6 0.1 -0.7
H -1.7 1.5 -0.2
H -0.9 -1.0 1.3
H -1.8 1.7 2.1
H -1.2 0.5 3.1

Product (Å), 11.2 kcal/mol from the start
C 0.6 -2.0 -0.6
O 1.2 -0.8 -0.2
C 1.1 0.2 -1.2
C 1.6 1.5 -0.6
O 0.9 1.9 0.5
C 0.6 0.1 -2.4
C -2.3 0.1 0.6
C -1.6 -0.2 1.7
N -0.8 0.7 2.5
H -0.5 -1.9 -0.8
H 0.7 -2.6 0.3
H 1.1 -2.5 -1.4
H 1.6 2.3 -1.4
H 2.7 1.3 -0.4
H 0.8 1.2 1.1
H 0.6 0.9 -3.1
H 0.2 -0.9 -2.8
H -2.8 -0.6 0.1
H -2.2 1.1 0.1
H -1.7 -1.2 2.1
H -1.0 1.6 2.3
H -0.8 0.5 3.5

Bond lengths, start to saddle to product (Å; atoms in order): C3–C8 1.55, 2.82, 4.00; C6–C7 1.55, 1.55, 4.12